Isomers by computed energy, kJ/mol (electronic energies, gas phase; best shapes found; ±3 kJ/mol)

| isomer | energy |
|---|---|
| CC[C@H]1O[C@@H](C)C[C@H]1N | 0 |
| C/C=C/[C@@H](N)[C@H](O)CC | 30 |
| C/C=[C-]/[C@@H]([NH3+])[C@H](O)CC | 309 |